[1,2] hydrogen shift, calculated (electronic energies, gas phase; closed-shell steps only)

barrier, reaction energy in kcal/mol
- O=C1OCONC=C1Br → [O-]C1=C(Br)C=N[OH+]CO1: 59.1 ± 0.6, 40.1 ± 0.7
- C=CN(CS)C(C)(C)C → C=[C-][NH+](CS)C(C)(C)C: 87.1 ± 0.6, 58.2 ± 0.6
- C=N[Si@@H]1C[C@@H](C)OCC1=O → C=[NH+][Si]1=C([O-])COC(C)C1: 68.6 ± 0.7, 24.5 ± 0.7
- C=CC(=O)C(O)N=S → C=CC(=O)/C(O)=[NH+]/[S-]: 33.0 ± 2.1, -28.4 ± 2.1
- CC/N=C(\SC)C(C)NO → CC/N=C(\SC)C(C)[NH2+][O-]: 50.4 ± 0.7, 15.7 ± 0.7
- C1=NCC2(C1)CC2 → [C]1CC2(CC2)CN1: 77.9 ± 0.5, 33.2 ± 0.5
- C=C=C(C)/N=N\C → C=C=C(C)[N-][NH+]=C: 60.3 ± 0.5, 6.7 ± 0.5
- CCN1N=CC(C)O[SiH2]1 → CCN1N[C]C(C)O[SiH2]1: 80.0 ± 0.6, 40.8 ± 0.6
- CC1CN(C)CCS1 → [CH2-][NH+]1CCSC(C)C1: 86.3 ± 0.6, 60.8 ± 0.6
- CNC(C)CN(C)N → CNC(C)[CH-][NH+](C)N: 84.6 ± 0.6, 54.5 ± 0.6
- CCC(C=N)/C=C(\C)N=O → CC/C(=C/[NH-])CC(C)=[N+]=O: 58.2 ± 2.1, 23.1 ± 2.1
- CP(C)NS → CP(C)[NH2+][S-]: 45.4 ± 0.3, 15.8 ± 0.4